Easiest reactions found, calculated (gas phase, no zero-point energy; from a machine-learned potential, ±0.6 kcal/mol)

product, barrier, reaction energy (kcal/mol)

BrC1=C2CN(CO2)C1
C=[N+]1CC([O-])=C(Br)C1	5	-41